[R]C=CCCl with ozone ([3+2] cycloaddition): calculated barriers against R (gas phase, no zero-point energy; relative to separate molecules; lowest routes found; from a machine-learned potential)

R = 2-hydroxyethyl: O=[O+][O-].OCC/C=C/CCl → OCC[C@@H]1OOO[C@H]1CCl

| R | barrier (kcal/mol) | reaction energy (kcal/mol) |
|---|---|---|
| formyl | 3.6 ± 0.7 | -51.9 ± 0.6 |
| chloromethyl | 5.6 ± 0.6 | -56.9 ± 0.6 |
| phenyl | 0.5 ± 0.9 | -55.7 ± 0.9 |
| methoxycarbonyl | 3.9 ± 0.8 | -51.9 ± 0.8 |
| methoxymethyl | 3.4 ± 0.7 | -58.3 ± 0.8 |
| 2-thienyl | 0.8 ± 1.1 | -53.0 ± 1.0 |
| 2-hydroxyethyl | 4.6 ± 1.2 | -57.9 ± 1.4 |
| ethyl | 2.4 ± 1.0 | -58.7 ± 1.0 |
| carboxy | 4.4 ± 0.7 | -51.1 ± 0.7 |
| vinyl | 3.0 ± 0.7 | -52.6 ± 0.6 |
| 2-oxopropyl | 4.4 ± 0.8 | -58.1 ± 0.9 |
| methylsulfinyl | 5.5 ± 1.8 | -55.0 ± 1.9 |
| 4-aminophenyl | -0.5 ± 1.0 | -55.8 ± 1.0 |
| H | 3.3 ± 1.5 | -57.1 ± 1.5 |
| cyclopropyl | 3.6 ± 0.9 | -55.6 ± 1.1 |
| difluoromethyl | 4.6 ± 0.7 | -55.4 ± 0.8 |
| dimethylamino | -1.4 ± 0.7 | -55.8 ± 0.8 |
| hydroxy | 1.0 ± 0.6 | -59.8 ± 0.6 |
| isopropenyl | 3.0 ± 0.7 | -54.0 ± 0.7 |
| chloro | 3.5 ± 0.6 | -57.2 ± 0.6 |